Lowest calculated barriers found (gas phase, no zero-point energy; reactants and products apart; closed-shell steps only)

{
 "reactant": "CCN1SS1.FC(F)=C=C=S",
 "reactions_kcal_mol": [
  {
   "product": "CC[N+](=S)SC(F)(F)C#C[S-]",
   "barrier": 26.9,
   "reaction_energy": -1.6,
   "error": 2.1
  }
 ]
}

* * *

{
 "reactant": "Cc1ncns1",
 "reactions_kcal_mol": [
  {
   "product": "C=C1NC=NS1",
   "barrier": 78.5,
   "reaction_energy": 21.8,
   "error": 0.5,
   "type": "[1,3] hydrogen shift"
  },
  {
   "product": "CC(=S)N=C=N",
   "barrier": 83.1,
   "reaction_energy": 25.0,
   "error": 0.5
  },
  {
   "product": "[C-]#[N+]SC(C)=N",
   "barrier": 85.7,
   "reaction_energy": 46.0,
   "error": 0.5
  },
  {
   "product": "C=C=N/C=N\\S",
   "barrier": 91.5,
   "reaction_energy": 55.3,
   "error": 0.5
  }
 ]
}

* * *

{
 "reactant": "CNC.CS(=O)(=O)CO",
 "reactions_kcal_mol": [
  {
   "product": "CN(C)S(C)(=O)(O)CO",
   "barrier": 53.4,
   "reaction_energy": 50.0,
   "error": 0.7,
   "type": "addition"
  },
  {
   "product": "CN(C)CO.CS(=O)O",
   "barrier": 59.1,
   "reaction_energy": 4.7,
   "error": 0.6
  },
  {
   "product": "CNCO[SH](C)(=O)CO",
   "barrier": 101.5,
   "reaction_energy": 55.8,
   "error": 0.6,
   "type": "addition"
  }
 ]
}

* * *

{
 "reactant": "C=CSC1(C)CCC1",
 "reactions_kcal_mol": [
  {
   "product": "CC1=CCC1.CC=S",
   "barrier": 49.4,
   "reaction_energy": 23.7,
   "error": 0.6
  },
  {
   "product": "C=C1CCC1.CC=S",
   "barrier": 51.4,
   "reaction_energy": 24.4,
   "error": 0.6
  },
  {
   "product": "C=C.C=CSC(=C)C",
   "barrier": 62.3,
   "reaction_energy": 22.8,
   "error": 2.1,
   "type": "retro-[2+2] cycloaddition"
  },
  {
   "product": "C=CS/C(C)=C/CC",
   "barrier": 75.9,
   "reaction_energy": -4.0,
   "error": 2.1
  }
 ]
}